[4+2] cycloaddition, calculated barrier (gas phase, electronic energies; relative to separate molecules; ±0.8 kcal/mol)

barrier in kcal/mol
C=C/C=C/c1ccncc1.C=CC=C → C=C[C@@H]1CCC=C[C@@H]1c1ccncc1: 19.6
C=C/C=C/CC#N.C=CN(C)C → CN(C)[C@@H]1CCC=C[C@H]1CC#N: 28.5
C=C/C=C\C1CCC1.C=COC → CO[C@@H]1CC=C[C@H](C2CCC2)C1: 30.2
C/C=C\F.c1ccncc1 → C[C@@H]1[C@H]2C=C[C@H](N=C2)[C@@H]1F: 34.5
C=C(C)C(C)(C)C.c1ccncc1 → CC(C)(C)[C@@]1(C)C[C@H]2C=C[C@@H]1C=N2: 35.5
C=C(C)S(C)(=O)=O.C=COC → COC1CCC(C)=S(C)(=O)O1: 38.6